Isomers, calculated energies in kcal/mol (gas phase, electronic energies; best shapes found)

O=C1N=C(F)SCCO1  0.0
FC1(N=C=S)OCCO1  3.6 ± 0.6
FC(=S)N=C1OCCO1  10.7 ± 0.6
F/C(S)=N/[C@]12OC[C@H]1O2  57.2 ± 0.6

NC1=N/C(=C(/F)Cl)C1  0.0
N/C(CF)=N/C#CCl  13.4 ± 0.6
C=C(N)N=C=C(F)Cl  20.2 ± 0.6
NC1=N[C]C(F)(Cl)C1  25.2 ± 0.6

N#CCC(=O)C1(S)CC=NO1  0.0
N#CCC(=O)/C(S)=C/C=N\O  3.9 ± 0.8
N#CCC(=O)C(=S)C/C=N\O  9.0 ± 0.8
N#CCC(=O)C(=S)C[C]NO  48.1 ± 0.8
N#CCC(=O)C([S-])CC=[N+]=O  49.3 ± 2.1
N#CCC(=O)/C([S-])=C\C=N/[OH2+]  50.2 ± 0.8

O=C(O)CC(C(=O)O)C(=O)O  0.0
O=C(O)CC(C(=O)O)=C(O)O  5.5 ± 0.5
O=C1CC(C(=O)O)C(O)(O)O1  6.7 ± 0.4